Computed reactions and their energies (gas phase, electronic energies; ±2 kJ/mol)

reactant: C[C@H]1C(=O)S[C@H:1]2N[C@H:2]12
product: CC1C(=O)S[CH:1]=[NH+][CH-:2]1
bonds: broken C1-C2
reaction energy: -157 kJ/mol